Isomers by computed energy, kcal/mol (gas phase, no zero-point energy; best shapes found; ±0.6 kcal/mol)

C[C@H]1S[C@@]1(CS)CCl  0.0
C[C@H]1S[C@]1(CS)CCl  0.6
C[C@H]1SC[C@@]1(S)CCl  4.8
C=CC(S)(CS)CCl  11.1

---

C[C@H](N)[C@H]1OCCCS1  0.0
C[C@@H]1NCCCO[C@H]1S  9.6
C=CCS[C@H](O)[C@H](C)N  10.8
C/C(N)=C/OCCCS  16.6
C=CCO[C@@H](S)[C@H](C)N  20.9
C[C@@H]1N[C@@H]1OCCCS  31.3